Loss of hydrogen chloride, calculated reaction energy and barrier (gas phase, electronic energies; products apart; closed-shell steps only; ±3 kJ/mol)

(reaction energy, barrier; kJ/mol)
- CPCC(C)(S)/C(O)=N/CCl → C=NC(=O)C(C)(S)CPC.Cl: 56, 67
- CCCC(C)(Cl)/C(=C\O)SC → CCC/C(C)=C(/C=O)SC.Cl: 31, 68
- CSC(Cl)NCO → CS/C=N/CO.Cl: 43, 96
- CC1=C(C)[C@](O)(Cl)[C@H]1C → CC1=C(C)C(C)C1=O.Cl: 18, 101
- C[C@](Cl)(SCN)[C@H](N)O → C=C(SCN)C(N)O.Cl: 83, 151
- CC/C(CCl)=C(/CC)OC → C=C(CC)/C(=C/C)OC.Cl: 61, 176
- NN/C(Cl)=C1/CC=NO1 → Cl.NN=C=C1CC=NO1: 108, 180
- CCC(=C=S)C1(Cl)CC1 → CCC(=C=S)C1=CC1.Cl: 160, 225
- C[C@H](O)[C@H](P)C(=N)CCCl → C=CC(=N)[C@@H](P)[C@H](C)O.Cl: 92, 257
- COCC[C@]1(Cl)C[C@H]1N → COCCC1=CC1N.Cl: 166, 304